Addition, calculated (gas phase, no zero-point energy; relative to separate molecules; machine-learned potential, ±0.8 kcal/mol)

(barrier, reaction energy; kcal/mol)
- CC1=CP1CO.O=C/C(Cl)=N/O → C[C@H]1[C@H]([C@@](Cl)(C=O)N=O)P1CO: 35.6, -15.0
- C#CCC=C=O.O=CCOCl → C=C(CC=C=O)O/C=C\OCl: 36.9, -24.8
- C[C@H](F)[C@@H](O)Br.OCC1(Br)C=C1 → C[C@H](F)[C@H](Br)O[C@H]1C[C@]1(Br)CO: 48.3, -33.4
- CS/C=C(/C)Cl.S/C=C1\CO1 → CSC[C@](C)(Cl)[C@@]1(C=S)CO1: 25.9, -30.7
- C#CC(=O)F.C=C/N=C(/C)N → C=CN(/C=C/C(=O)F)C(C)=N: 41.3, -43.2
- C=C=CC1SS1.PC1=CCC1 → C=C(CC1SS1)C1CCC1=P: 28.0, -39.7